Lowest calculated barriers found (gas phase, electronic energies; products apart; from a machine-learned potential, ±2 kJ/mol)

reaction, barrier, reaction energy (kJ/mol)
CC1(F)OPOP1 -> CC1OPOP1F | 181 | -123
CC1(F)OPOP1 -> CC1=POPO1.F | 200 | +38
CC1(F)OPOP1 -> C=C1OPOP1.F | 227 | +75
CC1(F)OPOP1 -> CC(=O)POPF | 238 | -13
CC1(F)OPOP1 -> C/C(F)=P/OPO | 277 | +51
CC1(F)OPOP1 -> C=C(F)POPO | 287 | +70
CC1(F)OPOP1 -> C.FC1=POPO1 | 414 | +101